Calculated reactions, lowest barriers found (electronic energies, gas phase; reactants and products apart; closed-shell steps only)

product, barrier, reaction energy (kJ/mol)

C=CC(C)(CO)C(C)C
C/C=C(/C)C(C)C.C=O	180 ± 2	79 ± 2
C/C=C(/C)CO.C=CC	246 ± 2	93 ± 2
C/C=C(\C)CO.C=CC	255 ± 2	89 ± 2
CC(C)[C@@]1(C)CO[C@H]1C	282 ± 2	19 ± 2
CC(C)C1(C)CCOC1	313 ± 2	-41 ± 2
C=CC(C)C(C)C.C=O	381 ± 2	80 ± 2

CNC(O)=C=O.N#CP1C2=CC21
C/N=C(/O)C(=O)C1C=CP1C#N	30 ± 4	-428 ± 4
CNC(=O)C(=O)C(=N)P1C2=CC21	37 ± 4	-211 ± 4

C=C(C)C(C)PCC
CC=C(C)C.CC=P	179 ± 2	101 ± 2
C.C=PC(C)C(=C)C	380 ± 9	86 ± 2

CSCN1CC1
CC/N=C/SC	274 ± 9	-98 ± 2

BC1=C=CC=C(O)C1
BC#C/C=C\C(=C)O	91 ± 2	-67 ± 2
Bc1ccc(O)cc1	167 ± 2	-321 ± 2
OC1C=CC2=C(B2)C1	179 ± 3	-145 ± 2
BC1=C2CC2C(O)=C1	321 ± 2	-11 ± 2

C/C(O)=C1/NS1
CC(=O)C(N)=S	65 ± 9	-228 ± 2
C/C(O)=C1N=[SH]/1	233 ± 2	133 ± 2